Easiest reactions found, calculated (gas phase, electronic energies; products apart)

reaction, barrier, reaction energy (kcal/mol)
C=C1C(=O)CC(C)P1CC>>C=C.CC1=PC(C)CC1=O,46.2 ± 0.7,22.4 ± 0.7
C=C1C(=O)CC(C)P1CC>>C=CCC(=O)/C(C)=P\CC,65.1 ± 0.7,25.2 ± 0.7
C=C1C(=O)CC(C)P1CC>>C=CP(CC)C(=C)C(=C)O,72.7 ± 0.7,30.7 ± 0.7
C=C1C(=O)CC(C)P1CC>>CC1CC(O)=C2CCCP21,73.7 ± 0.8,0.5 ± 0.7
C=C1C(=O)CC(C)P1CC>>C=C.C=C1PC(C)CC1=O,77.9 ± 0.7,30.4 ± 0.7
C=C1C(=O)CC(C)P1CC>>C=C1P2CC[C@]1(O)C[C@H]2C,83.2 ± 0.7,0.6 ± 0.7
C=C1C(=O)CC(C)P1CC>>C=C(C)P(CC)C(=C)C=O,87.8 ± 0.7,22.1 ± 0.7
C=C1C(=O)CC(C)P1CC>>CCP1[C@H]2CC[C@@H]1C(=O)C2,128.9 ± 0.7,-10.0 ± 0.7
O=C(COS(=O)(=O)O)OC[N+](=O)[O-]>>C=O.O=NOC(=O)COS(=O)(=O)O,46.8 ± 0.9,16.8 ± 0.9
O=C(COS(=O)(=O)O)OC[N+](=O)[O-]>>O=C1COS(=O)(=O)OCO1.O=NO,47.7 ± 0.9,10.7 ± 0.9
O=C(COS(=O)(=O)O)OC[N+](=O)[O-]>>O=NOCOC(=O)COS(=O)(=O)O,64.4 ± 0.9,-2.5 ± 0.9
O=C(COS(=O)(=O)O)OC[N+](=O)[O-]>>O=C(COS(=O)(=O)O)O/C=[N+](/[O-])O,74.1 ± 0.9,14.9 ± 0.9
O=C(COS(=O)(=O)O)OC[N+](=O)[O-]>>O=NCOC1(COS(=O)(=O)O)OO1,86.5 ± 2.2,70.9 ± 0.9